Calculated reaction energies (gas phase, no zero-point energy; from a machine-learned potential, ±0.4 kcal/mol)

Reactant: CC1=C(/C=C/O)CCC1
Product: C=C1CCC/C1=C/CO
Reaction energy: 11.1 kcal/mol

Reactant: CC1=C(/C=C/O)CCC1
Product: CC1=C(CC=O)CCC1
Reaction energy: -3.6 kcal/mol